Calculated relative energies of isomers, eV (electronic energies, gas phase; best shapes found; machine-learned potential, ±0.03 eV)

| isomer | energy |
|---|---|
| NC(=O)N1C=CCC1 | 0.00 |
| N=C(O)N1C=CCC1 | 0.62 |
| N=C([O-])[NH+]1C=CCC1 | 1.36 |
| N[C@]1(O)[C@H]2C=CCN21 | 1.84 |

---

| isomer | energy |
|---|---|
| CC1CC=N/C1=N\O | 0.00 |
| CC1C=CN=C1NO | 0.36 |
| CC1=C(NO)N=CC1 | 0.51 |
| CC1CC=N/C1=[NH+]\[O-] | 0.67 |
| CC1CC=[NH+]/C1=N\[O-] | 1.38 |

---

| isomer | energy |
|---|---|
| C=CC(O)(C=C)CC(=C)[O-] | 0.00 |
| C=CC([O-])(C=C)CC(C)=O | 0.27 |
| C=CC(O)(C=C)/C=C(\C)[O-] | 0.37 |
| C=C[C@]1(/C=C(/C)[O-])O[C@H]1C | 0.45 |
| [CH-]=CC(O)(C=C)CC(C)=O | 1.20 |
| C=[C-]C(O)(C=C)CC(C)=O | 1.33 |

---

| isomer | energy |
|---|---|
| OC1(CC(F)(F)F)CC=NN1 | 0.00 |
| [N-]=[N+]=CCC(O)CC(F)(F)F | 0.88 |
| N=N/C=C\C(O)CC(F)(F)F | 1.12 |
| OC(CC1N=N1)CC(F)(F)F | 1.23 |

---

| isomer | energy |
|---|---|
| O=C1CC(=O)N(Br)C(=O)N1 | 0.00 |
| O=c1cc(O)[nH]c(=O)n1Br | 0.37 |
| O=c1cc(O)n(Br)c(=O)[nH]1 | 0.47 |
| O=C1CC(O)=NC(=O)N1Br | 0.55 |
| O=C1CC(=O)N(Br)C(O)=N1 | 0.81 |
| CC(=O)N(Br)C(=O)N=C=O | 0.83 |
| O=C=NC(=O)C/C(O)=N/Br | 0.96 |
| NC(=O)N(Br)C(=O)C=C=O | 1.21 |
| O=C=CC(=O)NC(=O)NBr | 1.46 |

---

| isomer | energy |
|---|---|
| C[C@H]1CS[C@@H](CO)N1C | 0.00 |
| C=C(C)N(C)C(S)CO | 0.58 |
| CC(C)=[N+](C)C([S-])CO | 0.99 |